Calculated reaction path (gas phase, electronic energies; ±1.9 kJ/mol)

C=COC(/C=C/OC)OC → CO/C=C/C(CC=O)OC ([3,3] sigmatropic shift)

Reactant (Å):
C -0.4 1.5 0.7
C 0.4 1.0 -0.2
C 0.0 -0.2 -1.0
O 0.9 -1.3 -0.7
C 0.5 -2.0 0.4
C 1.3 -2.9 0.9
O -0.1 2.6 1.5
C -0.9 2.8 2.6
O 0.2 0.1 -2.3
C -0.3 -0.9 -3.2
H -1.4 1.1 0.9
H 1.5 1.4 -0.3
H -1.0 -0.5 -0.8
H -0.4 -1.8 0.8
H 2.3 -3.1 0.5
H 1.0 -3.5 1.8
H -0.6 3.8 3.0
H -2.0 2.8 2.3
H -0.8 2.0 3.3
H -0.2 -0.5 -4.2
H 0.4 -1.8 -3.1
H -1.3 -1.2 -2.9

Transition state (Å), 108 kJ/mol above it:
C -0.1 0.9 0.8
C 0.3 1.0 -0.5
C -0.3 0.3 -1.5
O 0.3 -1.7 -0.9
C 0.0 -1.9 0.3
C 0.8 -1.3 1.3
O 0.4 1.7 1.8
C -0.1 1.4 3.1
O 0.2 0.3 -2.7
C -0.4 -0.6 -3.6
H -1.1 0.5 1.0
H 1.3 1.5 -0.6
H -1.3 -0.1 -1.4
H -0.9 -2.4 0.6
H 1.7 -0.8 1.1
H 0.5 -1.5 2.4
H 0.3 2.2 3.7
H -1.2 1.5 3.1
H 0.3 0.5 3.5
H 0.2 -0.5 -4.5
H -0.4 -1.6 -3.2
H -1.4 -0.2 -3.8

Product (Å), at -45 kJ/mol:
C 0.2 0.1 0.9
C 0.6 0.5 -0.5
C -0.3 0.5 -1.5
O 1.3 -3.1 0.1
C 0.5 -2.3 0.6
C 0.9 -1.1 1.4
O 0.5 1.2 1.7
C -0.2 1.2 3.0
O -0.0 0.9 -2.7
C -1.0 0.5 -3.7
H -0.9 -0.1 0.9
H 1.6 0.7 -0.7
H -1.4 0.3 -1.3
H -0.5 -2.5 0.4
H 2.0 -1.0 1.3
H 0.7 -1.3 2.4
H 0.0 2.1 3.5
H -1.2 1.0 2.9
H 0.2 0.4 3.6
H -0.7 0.9 -4.7
H -1.1 -0.6 -3.8
H -2.0 0.9 -3.5

Changing bonds at start, saddle and product (Å; atoms numbered as listed): C3-O4 1.43, 2.13, 4.31; C1-C6 4.79, 2.44, 1.53


C=C(C)ONCC → CC(C)=O.CC=N (loss of acetone)

Reactant (Å):
C 2.0 -0.7 -1.6
C 0.9 0.0 -1.4
C -0.2 0.2 -2.3
O 0.9 0.8 -0.2
N -0.4 0.7 0.4
C -0.2 -0.1 1.6
C -1.5 -0.1 2.4
H 2.1 -1.2 -2.5
H 2.8 -0.8 -0.8
H -1.1 -0.1 -1.9
H -0.3 1.3 -2.6
H -0.0 -0.3 -3.2
H -0.5 1.7 0.7
H 0.0 -1.1 1.3
H 0.6 0.3 2.2
H -1.8 0.9 2.8
H -1.4 -0.7 3.3
H -2.3 -0.5 1.8

Transition state (Å), 110 kJ/mol above it:
C 1.5 -0.8 -0.8
C 0.7 0.3 -1.3
C -0.4 0.1 -2.2
O 0.9 1.5 -0.8
N -0.1 1.5 0.9
C 0.0 0.2 1.5
C -1.3 -0.5 1.8
H 1.3 -1.8 -1.2
H 2.4 -0.6 -0.2
H -1.4 0.2 -1.6
H -0.4 0.9 -3.0
H -0.5 -0.9 -2.6
H 0.6 2.1 1.2
H 0.5 -0.4 0.7
H 0.7 0.2 2.4
H -1.9 0.0 2.6
H -1.2 -1.5 2.0
H -1.9 -0.4 0.9

Product (Å), at -172 kJ/mol:
C 1.3 -1.0 -1.1
C 1.1 0.4 -1.5
C -0.0 0.6 -2.5
O 1.7 1.3 -1.1
N -0.6 0.8 0.9
C -0.6 0.6 2.2
C -1.5 -0.5 2.7
H 1.7 -1.6 -2.0
H 2.0 -1.1 -0.3
H -1.0 0.5 -2.0
H 0.0 1.6 -2.9
H -0.0 -0.1 -3.3
H 0.0 1.6 0.7
H 0.4 -1.5 -0.8
H 0.0 1.1 2.9
H -2.1 -0.1 3.5
H -0.8 -1.3 3.2
H -2.1 -1.0 2.0

Changing bonds at start, saddle and product (Å; atoms numbered as listed): O4-N5 1.44, 2.01, 3.14; C6-H14 1.09, 1.17, 3.75; C1-H14 3.52, 1.81, 1.09